Calculated reactions (electronic energies, gas phase; relative to the pair in contact; from a machine-learned potential, ±2 kJ/mol)

reaction, barrier (kJ/mol)
O=CC(F)F.[Br-] >> [O-][C@H](F)[C@H](F)Br  143
O=CC(F)F.[Br-] >> [O-][C@H](F)[C@@H](F)Br  147
O=CC(F)F.[Br-] >> OC(Br)[C-](F)F  283
O=CC(F)F.[Br-] >> F.[O-]/C=C(/F)Br  296
C[C+](C)C.O=CCCl >> CC(C)(C)/[O+]=C\CCl  4
O=Cc1ccco1.O=P([O-])(O)O >> O=P([O-])(O)OC1C=CO/C1=C/O  71
O=Cc1ccco1.O=P([O-])(O)O >> O=CC1=CCC(OP(=O)([O-])O)O1  110
O=Cc1ccco1.O=P([O-])(O)O >> O=CC1(OP(=O)([O-])O)CC=CO1  140
O=Cc1ccco1.O=P([O-])(O)O >> O=P([O-])(O)OC(O)c1ccco1  155
CN(C)C=O.C[O-] >> CN(C)[C-]=O.CO  46
CN(C)C=O.C[O-] >> C/N=C\[O-].COC  275
CN(C)C=O.C[O-] >> CN(C)C(O)C[O-]  314
C=[NH2+].CC(C)(C)c1ccco1 >> C=N.CC(C)(C)C1=[O+]CC=C1  64
CP(C)C=O.[C-]#N >> CP(C)C([O-])C#N  19
CP(C)C=O.[C-]#N >> C#N.C=P(C)=C[O-]  98
CP(C)C=O.[C-]#N >> CP(C)[CH-]OC#N  237
CP(C)C=O.[C-]#N >> C/P=C\[O-].CC#N  305
Fc1ccco1.[Br-] >> [O-]/C(F)=C\C=C\Br  156
Fc1ccco1.[Br-] >> Brc1ccco1.[F-]  214
Fc1ccco1.[Br-] >> Br.C#C/C=C(\[O-])F  222
Fc1ccco1.[Br-] >> [O-]/C=C\C=C(/F)Br  265
Fc1ccco1.[Br-] >> O=CC=C=CF.[Br-]  313
CC(=O)c1ccco1.[Cl-] >> CC(=O)/C([O-])=C/C=C/Cl  206
CC(=O)c1ccco1.[Cl-] >> C/C([O-])=C(Cl)/C=C\C=O  266